Loss of ethanol: 4 computed examples (electronic energies, gas phase; products apart; closed-shell steps only; ±0.5 kcal/mol)

(barrier, reaction energy; kcal/mol)
CCOC(C)(O)F → CC(=O)F.CCO: 42.9, 8.1
CCOC(C)(O)NC → C=C(O)NC.CCO: 52.6, 20.8
CCOC(N)C(C)C → CC(C)C=N.CCO: 57.0, 17.0
CCOC(C)(O)F → C=C(O)F.CCO: 78.0, 33.1